Easiest reactions found, calculated (electronic energies, gas phase; reactants and products apart; closed-shell steps only)

reactant: CCC(C)(C)C(S)SC
product: CCC(C)(C)C=S.CS
reaction energy: +20.3 ± 0.6 kcal/mol
barrier: 41.0 ± 0.6 kcal/mol

reactant: CCC(C)(C)C(S)SC
product: C=S.CCC(C)(C)CS
reaction energy: +26.1 ± 0.6 kcal/mol
barrier: 68.5 ± 2.1 kcal/mol

reactant: CCC(C)(C)C(S)SC
product: CCC(C)C.CSC=S
reaction energy: +13.4 ± 0.6 kcal/mol
barrier: 76.4 ± 0.6 kcal/mol

reactant: CCC(C)(C)C(S)SC
product: C=C(C)CC.CSCS
reaction energy: +23.1 ± 0.6 kcal/mol
barrier: 100.3 ± 0.6 kcal/mol

* * *

reactant: CCPC(O)S.OC1C=CSC1
product: CCP[C@H](O)S[C@@H]1C[C@@H](O)CS1
reaction energy: -20.5 ± 0.8 kcal/mol
barrier: 39.8 ± 2.2 kcal/mol

* * *

reactant: CBNC(=O)C#CC#CO
product: CBNC(=O)C#CC=C=O
reaction energy: -28.6 ± 0.7 kcal/mol
barrier: 60.0 ± 0.7 kcal/mol

reactant: CBNC(=O)C#CC#CO
product: CBN1C(=O)C1=C=C=CO
reaction energy: +26.8 ± 0.7 kcal/mol
barrier: 82.4 ± 0.7 kcal/mol

reactant: CBNC(=O)C#CC#CO
product: CBNC#CC1=C(O)C1=O
reaction energy: +10.4 ± 0.7 kcal/mol
barrier: 100.1 ± 0.7 kcal/mol

* * *

reactant: N=C/C(O)=C/N.PC12NP1(S)=C2Cl
product: N/C=C(\O)[C@H](N)[C@]1(Cl)C(=P)NP1S
reaction energy: -15.4 ± 0.9 kcal/mol
barrier: 22.5 ± 0.9 kcal/mol

reactant: N=C/C(O)=C/N.PC12NP1(S)=C2Cl
product: N[C@H]1C(O)=CN[C@]2(P)NP(S)[C@]12Cl
reaction energy: -22.7 ± 0.9 kcal/mol
barrier: 23.3 ± 0.9 kcal/mol

reactant: N=C/C(O)=C/N.PC12NP1(S)=C2Cl
product: N/C=C(\O)C(N)C1(Cl)C2(P)N=P21S
reaction energy: -10.8 ± 0.9 kcal/mol
barrier: 29.9 ± 0.9 kcal/mol

reactant: N=C/C(O)=C/N.PC12NP1(S)=C2Cl
product: N/C=C(\O)C(N)N1C(P)=C(Cl)P1S
reaction energy: -6.3 ± 0.9 kcal/mol
barrier: 39.6 ± 0.9 kcal/mol

* * *

reactant: SC1=COCO1
product: C1O[C@H]2S[C@H]2O1
reaction energy: -4.3 ± 0.4 kcal/mol
barrier: 46.3 ± 0.4 kcal/mol

reactant: SC1=COCO1
product: OCOC=C=S
reaction energy: +13.8 ± 0.4 kcal/mol
barrier: 49.2 ± 0.4 kcal/mol

* * *

reactant: CCC1(CF)CO1
product: [CH2-]/[O+]=C(/CC)CF
reaction energy: +45.2 ± 0.5 kcal/mol
barrier: 56.2 ± 2.1 kcal/mol

reactant: CCC1(CF)CO1
product: CCC(C=O)CF
reaction energy: -19.1 ± 0.5 kcal/mol
barrier: 57.6 ± 2.1 kcal/mol

reactant: CCC1(CF)CO1
product: [CH2-]/[O+]=C(\CC)CF
reaction energy: +42.5 ± 0.5 kcal/mol
barrier: 62.2 ± 2.1 kcal/mol

reactant: CCC1(CF)CO1
product: CC/C(=C\F)CO
reaction energy: -9.4 ± 0.5 kcal/mol
barrier: 62.7 ± 0.5 kcal/mol

reactant: CCC1(CF)CO1
product: CC/C(=C/F)CO
reaction energy: -8.7 ± 0.5 kcal/mol
barrier: 66.8 ± 0.5 kcal/mol

reactant: CCC1(CF)CO1
product: CCC1(F)COC1
reaction energy: -2.6 ± 0.5 kcal/mol
barrier: 69.5 ± 0.5 kcal/mol

* * *

reactant: C=C/C(O)=C/O.Nc1ncoc1N
product: C/C=C(\O)[C@H](O)[C@H]1N=C(N)C(=N)O1
reaction energy: -30.9 ± 0.9 kcal/mol
barrier: 23.9 ± 0.9 kcal/mol

reactant: C=C/C(O)=C/O.Nc1ncoc1N
product: C[C@H](/C(O)=C/O)[C@@]1(N)N=COC1=N
reaction energy: -22.9 ± 0.9 kcal/mol
barrier: 26.7 ± 0.9 kcal/mol

* * *

reactant: C=C(S)[C@]1(C)C[C@@H]1C
product: C=CC/C(C)=C(\C)S
reaction energy: -3.3 ± 0.6 kcal/mol
barrier: 38.5 ± 0.6 kcal/mol

reactant: C=C(S)[C@]1(C)C[C@@H]1C
product: C=CC/C(C)=C(/C)S
reaction energy: -4.1 ± 0.6 kcal/mol
barrier: 52.2 ± 0.6 kcal/mol

reactant: C=C(S)[C@]1(C)C[C@@H]1C
product: CC(=S)[C@]1(C)C[C@@H]1C
reaction energy: -4.1 ± 0.6 kcal/mol
barrier: 53.8 ± 0.6 kcal/mol

reactant: C=C(S)[C@]1(C)C[C@@H]1C
product: C/C=C\C(C)=C(/C)S
reaction energy: -8.5 ± 0.6 kcal/mol
barrier: 60.0 ± 2.1 kcal/mol

reactant: C=C(S)[C@]1(C)C[C@@H]1C
product: C#C[C@]1(C)C[C@@H]1C.S
reaction energy: +34.1 ± 0.6 kcal/mol
barrier: 79.0 ± 0.6 kcal/mol

reactant: C=C(S)[C@]1(C)C[C@@H]1C
product: C[C@H]1C[C@]12C[C@@]2(C)S
reaction energy: +14.2 ± 0.6 kcal/mol
barrier: 81.0 ± 2.1 kcal/mol

* * *

reactant: C/C(=N\S)SSPCl
product: CC(=S)NS.S=PCl
reaction energy: +3.4 ± 0.6 kcal/mol
barrier: 19.6 ± 0.6 kcal/mol

reactant: C/C(=N\S)SSPCl
product: CC(=S=S)N(S)PCl
reaction energy: +18.8 ± 0.6 kcal/mol
barrier: 26.6 ± 0.6 kcal/mol

reactant: C/C(=N\S)SSPCl
product: CC(=S)N(S)SPCl
reaction energy: +13.2 ± 0.6 kcal/mol
barrier: 39.3 ± 0.6 kcal/mol

reactant: C/C(=N\S)SSPCl
product: C/C(=N\S)[PH]1(Cl)SS1
reaction energy: +12.1 ± 0.6 kcal/mol
barrier: 40.7 ± 0.6 kcal/mol

reactant: C/C(=N\S)SSPCl
product: C/C(=[NH+]\[S-])SSPCl
reaction energy: +4.4 ± 0.6 kcal/mol
barrier: 49.5 ± 0.6 kcal/mol

reactant: C/C(=N\S)SSPCl
product: CC1SSP(Cl)N1S
reaction energy: -19.4 ± 0.6 kcal/mol
barrier: 50.1 ± 0.6 kcal/mol

reactant: C/C(=N\S)SSPCl
product: C/C(=N\S)SP(S)Cl
reaction energy: -11.2 ± 0.6 kcal/mol
barrier: 58.1 ± 0.6 kcal/mol

* * *

reactant: OC1(OP)CC=N1
product: C=C/N=C(\O)OP
reaction energy: -14.9 ± 0.5 kcal/mol
barrier: 34.3 ± 0.5 kcal/mol

reactant: OC1(OP)CC=N1
product: O=C1CCN1PO
reaction energy: -42.6 ± 0.5 kcal/mol
barrier: 35.5 ± 0.6 kcal/mol

reactant: OC1(OP)CC=N1
product: O=C1CC=N1.OP
reaction energy: +8.6 ± 0.5 kcal/mol
barrier: 45.2 ± 0.5 kcal/mol

reactant: OC1(OP)CC=N1
product: O=C(O)C/C=N\P
reaction energy: -26.3 ± 0.5 kcal/mol
barrier: 47.7 ± 0.5 kcal/mol

reactant: OC1(OP)CC=N1
product: N=CCC(=O)OP
reaction energy: -27.3 ± 0.5 kcal/mol
barrier: 50.8 ± 0.5 kcal/mol

* * *

reactant: CC(C=N)C=N.C[S+]=C=C(N)[O-]
product: CS[C@H](/N=C/[C@@H](C)C=N)C(N)=O
reaction energy: -60.4 ± 0.8 kcal/mol
barrier: 8.4 ± 0.8 kcal/mol

reactant: CC(C=N)C=N.C[S+]=C=C(N)[O-]
product: CS[C@H](C(=N)[C@H](C)C=N)C(N)=O
reaction energy: -65.8 ± 0.8 kcal/mol
barrier: 9.1 ± 0.8 kcal/mol

* * *

reactant: C[Si@H]1OC[C@H]2SOCO[C@@H]21
product: C[Si@H]1OCC(=S)[C@@H]1OCO
reaction energy: -5.5 ± 0.7 kcal/mol
barrier: 69.1 ± 0.7 kcal/mol